Easiest reactions found, calculated (electronic energies, gas phase; machine-learned potential, ±0.5 kcal/mol)

Reactions of CC1=NCNC=C1

| product | barrier (kcal/mol) | reaction energy (kcal/mol) | kind |
|---|---|---|---|
| C=N/C(C)=C\C=N | 27.7 | 18.6 | ring opening |
| CC1=N[CH-][NH+]=CC1 | 43.5 | 20.8 | hydrogen shift |
| CC1=CC=NCN1 | 51.2 | 0.1 | [1,5] hydrogen shift |
| CC1=CCNC=N1 | 54.4 | -2.1 | [1,5] hydrogen shift |
| C=C1C=CNCN1 | 64.8 | 7.1 | [1,3] hydrogen shift |